Computed reactant, transition state and product (gas phase, electronic energies; machine-learned potential, ±0.7 kcal/mol)

N[C@@](P)(S)[C@]1(Cl)C=CC[SiH2]1 → [NH3+][C@@](P)([S-])[C@]1(Cl)C=CC[SiH2]1 ([1,3] hydrogen shift)

Start (Å)
N 2.15 0.09 1.36
C 1.46 0.02 0.08
P 2.32 1.09 -1.22
S 1.54 -1.71 -0.50
C -0.00 0.45 0.24
Cl -0.00 2.18 0.85
C -0.75 -0.36 1.26
C -2.03 -0.66 1.01
C -2.67 -0.18 -0.26
Si -1.19 0.40 -1.26
H 2.21 1.06 1.66
H 3.08 -0.29 1.28
H 1.55 0.70 -2.34
H 3.34 0.16 -1.49
H 0.95 -2.25 0.58
H -0.25 -0.64 2.18
H -2.62 -1.22 1.73
H -3.38 0.63 -0.05
H -3.24 -0.97 -0.76
H -0.79 -0.59 -2.27
H -1.32 1.73 -1.88

Saddle point (Å), 30.9 kcal/mol above the start
N 2.12 -0.18 1.32
C 1.41 -0.10 -0.02
P 2.37 1.02 -1.19
S 1.40 -1.89 -0.36
C -0.01 0.41 0.21
Cl 0.09 2.13 0.88
C -0.82 -0.38 1.20
C -2.11 -0.62 0.93
C -2.70 -0.14 -0.37
Si -1.18 0.43 -1.31
H 1.79 0.50 2.00
H 3.12 -0.07 1.20
H 1.50 0.82 -2.29
H 3.25 0.00 -1.61
H 1.87 -1.42 1.19
H -0.37 -0.71 2.13
H -2.73 -1.16 1.63
H -3.41 0.67 -0.20
H -3.23 -0.93 -0.89
H -0.73 -0.53 -2.34
H -1.26 1.79 -1.89

Product (Å), 14.1 kcal/mol from the start
N 2.01 -0.08 1.40
C 1.33 -0.11 0.01
P 2.56 0.69 -1.15
S 1.20 -1.82 -0.44
C -0.05 0.53 0.19
Cl 0.17 2.27 0.75
C -0.92 -0.13 1.23
C -2.00 -0.81 0.82
C -2.28 -0.94 -0.65
Si -1.15 0.38 -1.37
H 2.00 0.85 1.83
H 2.96 -0.43 1.27
H 2.11 2.03 -1.16
H 1.89 0.32 -2.33
H 1.51 -0.77 1.97
H -0.69 -0.01 2.28
H -2.65 -1.29 1.54
H -3.34 -0.81 -0.88
H -1.98 -1.93 -1.00
H -0.44 0.07 -2.61
H -1.87 1.66 -1.51

Bond lengths, start to saddle to product (Å; atoms in order): S4–H15 1.34, 1.68, 2.65; N1–H15 2.74, 1.28, 1.02


OC/C=C1\C=CC(Cl)S1 → C=C1C=CC(Cl)S1.C=O (loss of formaldehyde)

Start (Å)
O 0.36 -3.27 -0.77
C -0.32 -2.10 -1.19
C 0.56 -0.89 -1.11
C 0.36 0.15 -0.28
C -0.74 0.36 0.65
C -0.70 1.52 1.32
C 0.43 2.42 0.97
Cl -0.22 3.95 0.26
S 1.48 1.51 -0.17
H 0.71 -3.11 0.11
H -0.61 -2.28 -2.22
H -1.24 -1.95 -0.62
H 1.43 -0.90 -1.75
H -1.53 -0.37 0.78
H -1.44 1.85 2.03
H 1.01 2.76 1.82

Saddle point (Å), 68.3 kcal/mol above the start
O 0.59 -3.09 -0.52
C -0.39 -2.26 -1.09
C 0.53 -1.05 -1.09
C 0.27 0.10 -0.29
C -0.89 0.38 0.49
C -0.80 1.49 1.26
C 0.49 2.22 1.16
Cl 0.20 3.89 0.51
S 1.54 1.25 0.06
H 1.36 -1.71 -0.53
H -0.70 -2.57 -2.08
H -1.27 -2.14 -0.45
H 1.01 -0.89 -2.05
H -1.78 -0.24 0.44
H -1.59 1.88 1.89
H 0.99 2.38 2.11

Product (Å), 16.7 kcal/mol from the start
O 1.51 -3.10 0.74
C 0.47 -2.78 0.24
C 0.06 -0.29 -2.05
C 0.01 0.35 -0.88
C -1.19 0.81 -0.19
C -0.97 1.45 0.96
C 0.47 1.64 1.33
Cl 0.86 3.40 1.37
S 1.43 0.74 0.09
H 0.99 -0.59 -2.51
H 0.19 -3.09 -0.78
H -0.26 -2.15 0.77
H -0.86 -0.53 -2.57
H -2.17 0.63 -0.61
H -1.73 1.88 1.59
H 0.71 1.28 2.32

Changing bonds at start, saddle and product (Å; atoms numbered as listed): O1–H10 0.96, 1.58, 4.14; C2–C3 1.49, 1.52, 3.41; C3–H10 2.53, 1.20, 1.08